Easiest reactions found, calculated (electronic energies, gas phase; products apart; closed-shell steps only)

Start: CC(C)P(C)C(C)(O)C=O

| product | barrier (kcal/mol) | reaction energy (kcal/mol) | kind |
|---|---|---|---|
| CC(O)=C=O.CPC(C)C | 57.7 ± 0.7 | 38.1 ± 0.7 |  |
| C=C(C=O)P(C)C(C)C.O | 71.1 ± 0.7 | 11.1 ± 0.7 | loss of water |
| C[C@@H]1C[C@H](O)[C@](C)(O)P1C | 77.5 ± 0.7 | -9.9 ± 0.7 |  |
| CC(=C=O)P(C)C(C)C.O | 81.8 ± 0.7 | 7.5 ± 0.7 | loss of water |

---

Start: C=C=C(C)[C@@H](C)[C@H](C)C(C)C

| product | barrier (kcal/mol) | reaction energy (kcal/mol) | kind |
|---|---|---|---|
| C=C[C@]1(C)[C@@H](C)[C@H](C)C1(C)C | 50.0 ± 2.1 | -11.4 ± 0.5 |  |

---

Start: CC(=O)/C=C/C(C)([O-])F

| product | barrier (kcal/mol) | reaction energy (kcal/mol) | kind |
|---|---|---|---|
| CC(=O)/C=[C-]/C(C)(O)F | 41.2 ± 0.6 | 25.8 ± 0.6 | [1,3] hydrogen shift |
| C=C(O)/C=C/C(C)([O-])F | 64.5 ± 0.6 | 14.0 ± 0.6 | [1,3] hydrogen shift |

---

Start: NCC#CC1(N)CP1

| product | barrier (kcal/mol) | reaction energy (kcal/mol) | kind |
|---|---|---|---|
| N=C(C#CCN)CP | 36.7 ± 2.1 | -4.9 ± 0.6 |  |
| NC/C=C1/P2CC12N | 60.3 ± 2.1 | -13.6 ± 0.6 |  |

---

Start: FC#CC(F)Cl

| product | barrier (kcal/mol) | reaction energy (kcal/mol) | kind |
|---|---|---|---|
| FC=C=C(F)Cl | 46.9 ± 0.5 | -12.2 ± 0.4 | [1,3] shift of a group |
| F[C]/C(Cl)=C\F | 56.9 ± 0.4 | 22.6 ± 0.4 | [1,2] shift of a group |
| FC(F)=C=CCl | 57.5 ± 0.4 | -16.0 ± 0.4 | [1,3] shift of a group |
| F[C]/C(F)=C\Cl | 74.6 ± 0.4 | 24.4 ± 0.4 | [1,2] shift of a group |

---

Start: CS[C@@H]([C@@H](O)N=O)[C@H]1CO1

| product | barrier (kcal/mol) | reaction energy (kcal/mol) | kind |
|---|---|---|---|
| CS/C=C1\CO1.O/C=N/O | 54.2 ± 0.7 | 13.3 ± 0.7 |  |
| CS/C(=C\CO)C(O)N=O | 59.3 ± 0.7 | -11.9 ± 0.7 |  |
| CS[C@H](C(C)=O)[C@@H](O)N=O | 60.6 ± 2.1 | -29.9 ± 0.7 |  |
| CS[C@H](CC=O)[C@@H](O)N=O | 63.6 ± 2.1 | -24.3 ± 0.7 |  |
| CS/C(=C\N=O)C1CO1.O | 72.9 ± 0.7 | 9.5 ± 0.7 | loss of water |
| CS[C@@H](C=O)[C@H]1CO1.N=O | 87.8 ± 2.1 | 19.5 ± 0.7 |  |

---

Start: C=C1CC(=N)SN=C1N

| product | barrier (kcal/mol) | reaction energy (kcal/mol) | kind |
|---|---|---|---|
| C=C1CC(=N)SNC1=N | 49.6 ± 0.6 | 9.1 ± 0.6 | [1,3] hydrogen shift |
| C=C(CC#N)/C(N)=N\S | 70.2 ± 0.6 | 10.5 ± 0.6 |  |
| C=C1C=C([NH-])[S+]=NC1N | 83.8 ± 2.1 | 55.0 ± 2.1 | hydrogen shift |
| C=C(C)/C(N)=N\SC#N | 99.1 ± 0.6 | 13.0 ± 0.6 |  |
| C=C1CNC(=S)N=C1N | 102.6 ± 0.6 | -10.5 ± 0.6 |  |

---

Start: COC(OO)/C(C#N)=N/F

| product | barrier (kcal/mol) | reaction energy (kcal/mol) | kind |
|---|---|---|---|
| COC(=O)/C(C#N)=N/F.O | 47.2 ± 2.1 | -70.5 ± 0.7 | loss of water |
| C=O.N#C/C(=C/OO)NF | 57.0 ± 0.7 | 22.6 ± 0.7 | loss of formaldehyde |
| CO[C@@H]1OO[C@]1(C#N)NF | 59.3 ± 0.7 | 13.1 ± 0.7 |  |
| COC1OOC(=N)/C1=N\F | 65.2 ± 0.7 | -5.2 ± 0.7 |  |

---

Start: CC(C)C(C)([SiH3])/C=C\F

| product | barrier (kcal/mol) | reaction energy (kcal/mol) | kind |
|---|---|---|---|
| C/C([SiH3])=C\CF.C=CC | 61.5 ± 0.7 | 21.6 ± 0.6 | loss of propene |
| C=CC(C)([SiH2]F)C(C)C | 68.5 ± 0.6 | -53.3 ± 0.6 |  |
| C[C@@H]1C[C@H](F)C[C@@]1(C)[SiH3] | 100.3 ± 0.7 | -20.5 ± 0.6 |  |

---

Start: C[Si]1(C)CC1SC#CCl

| product | barrier (kcal/mol) | reaction energy (kcal/mol) | kind |
|---|---|---|---|
| C=C[Si](C)(C)C(Cl)=C=S | 28.1 ± 0.7 | -38.3 ± 0.6 |  |
| C[Si]1(C)[C@@H]2C[C@@]1(Cl)[C]S2 | 40.5 ± 0.6 | -11.2 ± 0.6 |  |

---

Start: C=C[C@@](C)(O)CC[C@H](C)NN

| product | barrier (kcal/mol) | reaction energy (kcal/mol) | kind |
|---|---|---|---|
| C=CC(C)=O.CCC(C)NN | 87.4 ± 0.8 | 7.5 ± 0.8 |  |
| C=CC(=C)O.CCC(C)NN | 114.0 ± 0.8 | 17.2 ± 0.8 |  |

---

Start: O=C1[C@@H]2CC[C@H]1C2

| product | barrier (kcal/mol) | reaction energy (kcal/mol) | kind |
|---|---|---|---|
| C=CCCC=C=O | 41.1 ± 0.3 | 9.9 ± 0.3 |  |
| O=CC1CC=CC1 | 79.4 ± 0.3 | -8.1 ± 0.3 |  |